Easiest reactions found, calculated (gas phase, no zero-point energy; relative to separate molecules; products apart, ions in contact; closed-shell steps only; machine-learned potential)

reaction, barrier, reaction energy (kJ/mol)
C=C(F)Cl>>C#CCl.F  346 ± 1  +135 ± 1
C=C(F)Cl>>C#CF.Cl  367 ± 1  +195 ± 1
C=C(F)Cl>>F/C=C\Cl  499 ± 1  +9 ± 1
C[C@H](Cl)[C@@H](Cl)CO>>C/C(Cl)=C\CO.Cl  242 ± 2  +84 ± 2
C[C@H](Cl)[C@@H](Cl)CO>>C=CC(Cl)CO.Cl  249 ± 2  +87 ± 2
C[C@H](Cl)[C@@H](Cl)CO>>CC(Cl)/C=C/O.Cl  261 ± 2  +65 ± 2
C[C@H](Cl)[C@@H](Cl)CO>>C/C=C(/Cl)CO.Cl  265 ± 2  +85 ± 2
C[C@H](Cl)[C@@H](Cl)CO>>C=C(Cl)C(C)Cl.O  303 ± 2  +57 ± 2
C[C@H](Cl)[C@@H](Cl)CO>>CC(CO)C(Cl)Cl  348 ± 2  +19 ± 2
C[C@H](Cl)[C@@H](Cl)CO>>C=O.CC(Cl)CCl  415 ± 2  +85 ± 2
C#CP1CCC1.C1=NOCON1>>C1=NOCON1/C=C/P1CCC1  155 ± 4  -148 ± 4
C#CP1CCC1.C1=NOCON1>>C1=NOCO[N-]1.C=C=[P+]1CCC1  208 ± 4  +143 ± 9